Isomers, calculated energies in kcal/mol (electronic energies, gas phase; best shapes found; ±0.6 kcal/mol)

CC(C)(/C=C/O)NS < C=C(C)C(CO)NS < CC1(C)C(CO)N1S < CC1(C)C(CO)[NH+]1[S-]
0.0, 5.3, 12.6, 20.8

---

N#C/C(O)=C(\N)CN < N#CC(=O)C(N)CN < N#CC(O)C(=N)CN < N#C[C@H]1O[C@]1(N)CN < N#C[C@H](O)[C@@]1(N)CN1 < N=C=C(O)C(=N)CN
0.0, 1.7, 2.0, 14.1, 17.6, 31.1

---

C/C=C(/N)COC(C)=O < CC1(O)CCC(=N)CO1 < CC1(O)CC=C(N)CO1 < C=CC(N)COC(C)=O < CC(=O)C/C=C(/N)CO < C/C(O)=C/C=C(/N)CO < CC(=O)CCC1(N)CO1
0.0, 2.3, 5.2, 6.4, 12.1, 18.3, 20.4

---

CC(C)(NN)NC=O < CC1(C)NNC(O)N1 < CC(C)(/N=C/O)NN
0.0, 4.5, 10.8